Addition, calculated (electronic energies, gas phase; relative to separate molecules; closed-shell steps only)

reaction energy, barrier in kcal/mol
CP(F)C(N)S.CS/C(S)=C/Cl>>CS[C@@](S)(CCl)N[C@@H](S)P(C)F  -14.9 ± 0.8  60.1 ± 0.8
C=CO.COC(=O)OCS>>COC(=O)OCSC(C)O  -22.1 ± 0.7  39.3 ± 0.7
C=C(C)COC(=O)OC.N>>COC(=O)OCC(C)CN  -13.9 ± 0.7  54.9 ± 0.7
C=P.COC(=O)OCc1ccc(F)cc1>>C=P[C@@H]1C=C(F)C=C[C@H]1COC(=O)OC  +7.5 ± 1.1  46.7 ± 1.1
C=CCOC(=O)OC.Cl>>COC(=O)OCC(C)Cl  -21.6 ± 0.6  38.7 ± 0.6
COC(=O)OCNC(C)=O.O>>COC(=O)OCNC(C)(O)O  +5.9 ± 0.8  45.0 ± 0.8
COCCOC(=O)OC.O=[O+][O-]>>COC(=O)OCC(OC)OOO  -51.1 ± 0.5  19.1 ± 2.1
CC#CCOC(=O)OC.CNC>>CC#CCOC(O)(CNC)OC  +3.8 ± 0.8  85.6 ± 0.8
C=C(C)COC(=O)OC.O=CO>>C=C(COC(=O)OC)CC(O)O  -1.6 ± 0.5  39.3 ± 0.5
COC(=O)OCCO.Cl>>COC(O)(Cl)OCCO  +10.6 ± 0.6  18.2 ± 0.7
COC(=O)OCC1CO1.O=CO>>CO[C@@](O)(OC=O)OC[C@H]1CO1  +9.1 ± 0.5  17.2 ± 0.5
C/C(S)=C\P.CC(F)C#N>>C=C(S)[C@@H](P)C(=N)[C@H](C)F  -10.5 ± 0.7  34.3 ± 0.7
COC(=O)OC.c1cc[nH]c1>>COC(O)(OC)c1ccc[nH]1  +4.9 ± 0.8  75.2 ± 0.8
CC#CCOC(=O)OC.P>>C/C=C(/P)COC(=O)OC  -36.6 ± 0.7  50.7 ± 0.7
C#N.COC(=O)OCS(C)=O>>[CH2-][S+](COC(=O)OC)OC=N  +15.9 ± 0.8  53.0 ± 0.8